Calculated reactions (electronic energies, gas phase; relative to separate molecules; ±0.8 kcal/mol)

reactant: C=C[C:1](OC)=[O:2].O=[N+]([O-])[OH:3]
product: C=C[C:1](OC)([OH:2])[O:3][N+](=O)[O-]
bonds: broken O3–H4; formed C1–O3, O2–H4
barrier: 28.9 kcal/mol

reactant: COC(=O)[CH:2]=[CH2:1].O[N+](=[O:3])[O-:4]
product: COC(=O)[CH:2]1[CH2:1][O:4]N(O)[O:3]1
bonds: formed C1–O4, C2–O3
barrier: 29.2 kcal/mol

reactant: COC(=O)[CH:2]=[CH2:1].O=[N+]([OH:3])[O-:4]
product: COC(=O)[CH2:2][CH2:1][O:4][N+](=O)[O-:3]
bonds: broken O3–H5; formed C1–O4, C2–H5
barrier: 30.2 kcal/mol

reactant: COC(=O)[CH:2]=[CH2:1].[O-][N+]([OH:3])=[O:4]
product: COC(=O)[CH:2]([CH3:1])[O:4][N+](=O)[O-:3]
bonds: broken O3–H5; formed C1–H5, C2–O4
barrier: 33.5 kcal/mol

reactant: COC(=O)/[CH:2]=[CH:1]/O.O[N+](=[O:3])[O-:4]
product: COC(=O)[C@@H:2]1[C@@H:1](O)[O:3]N(O)[O:4]1
bonds: formed C1–O3, C2–O4
barrier: 33.0 kcal/mol

reactant: COC(=O)/[CH:2]=[CH:1]/O.C[N+](=[CH2:3])[O-:4]
product: COC(=O)[C@@H:2]1[C@@H:1](O)[CH2:3]N(C)[O:4]1
bonds: formed C1–C3, C2–O4
barrier: 15.9 kcal/mol

reactant: COC(=O)/[CH:1]=C/[OH:2].C[N+:4]([O-])=[CH2:3]
product: COC(=O)[CH:1](C=[O:2])[N+:4](C)([O-])[CH3:3]
bonds: broken O2–H5; formed C1–N4, H5–C3
barrier: 28.7 kcal/mol

reactant: COC(=O)/C=[CH:1]/O.C[N+](=[CH2:2])[O-:3]
product: COC(=O)/C=[C:1](/O)[CH2:2]N(C)[OH:3]
bonds: broken C1–H4; formed C1–C2, H4–O3
barrier: 37.6 kcal/mol

reactant: C[N+](=[CH2:3])[O-:4].O=C(/C=C/O)[O:1][CH3:2]
product: CN([CH2:3][O:1]C(=O)/C=C/O)[O:4][CH3:2]
bonds: broken O1–C2; formed O1–C3, C2–O4
barrier: 64.7 kcal/mol

reactant: C=[N+:3](C)[O-:4].CO[C:2](=O)/[CH:1]=C/O
product: C=[N:3]C.CO[C:2](=O)[O:4]/[CH:1]=C/O
bonds: broken C1–C2, N3–O4; formed C1–O4, C2–O4
barrier: 65.9 kcal/mol

reactant: C=[N+:2](C)[O-:3].C[O:1]C(=O)/C=C/O
product: C=[N:2]C.C[O+:1](C(=O)/C=C/O)[O-:3]
bonds: broken N2–O3; formed O1–O3
barrier: 79.3 kcal/mol

reactant: COC(=O)/[CH:2]=[CH:1]/C(C)C.C[N+](=[CH2:3])[O-:4]
product: COC(=O)[C@H:2]1[C@H:1](C(C)C)[O:4]N(C)[CH2:3]1
bonds: formed C1–O4, C2–C3
barrier: 12.2 kcal/mol

reactant: CO[C:1](/C=C/C(C)C)=[O:2].C[N+](=[CH2:3])[O-:4]
product: CO[C:1]1(/C=C/C(C)C)[O:2][CH2:3]N(C)[O:4]1
bonds: formed C1–O4, O2–C3
barrier: 21.6 kcal/mol

reactant: C=[N+:3](C)[O-:4].CC(C)/C=C/[C:1](=O)[O:2]C
product: C=[N:3]C.CC(C)/C=C/[C:1](=O)[O:4][O:2]C
bonds: broken C1–O2, N3–O4; formed C1–O4, O2–O4
barrier: 70.7 kcal/mol

reactant: C[N+](=[CH2:4])[O-:5].C[O:3][C:2](=O)/C=[CH:1]/CC(=O)O
product: CN([CH2:4][O:3]C)[O:5][CH:1](C=[C:2]=O)CC(=O)O
bonds: broken C2–O3; formed C1–O5, O3–C4
barrier: 33.0 kcal/mol

reactant: COC(=O)/C=C/[C:1](N)=[O:2].C[N+](=[CH2:3])[O-:4]
product: COC(=O)/C=C/[C:1]1(N)[O:2][CH2:3]N(C)[O:4]1
bonds: formed C1–O4, O2–C3
barrier: 18.0 kcal/mol

reactant: CO[C:1](/C=C/C(N)=O)=[O:2].C[N+](=[CH2:3])[O-:4]
product: CO[C:1]1(/C=C/C(N)=O)[O:2][CH2:3]N(C)[O:4]1
bonds: formed C1–O4, O2–C3
barrier: 22.5 kcal/mol